Computed reactant, transition state and product (electronic energies, gas phase; machine-learned potential, ±0.02 eV)

CO[C@@]1(O)C[C@]1(C)O → CC1(O)CC1=O.CO (loss of methanol)

Start (Å)
C 1.61 -1.63 -0.78
O 0.75 -0.53 -1.03
C -0.24 -0.41 -0.08
O -1.22 -1.40 -0.14
C 0.08 0.07 1.30
C -0.68 0.96 0.32
C -0.04 2.19 -0.24
O -2.05 1.15 0.53
H 2.35 -1.64 -1.57
H 2.11 -1.52 0.19
H 1.05 -2.57 -0.78
H -1.61 -1.35 -1.02
H 1.11 0.34 1.51
H -0.48 -0.36 2.12
H 1.02 2.03 -0.39
H -0.18 3.02 0.46
H -0.50 2.45 -1.19
H -2.45 0.28 0.64

Saddle point (Å), 2.14 eV above the start
C 1.60 -1.52 -0.79
O 0.46 -0.74 -1.19
C -0.55 -0.45 -0.03
O -1.48 -1.31 -0.39
C -0.06 -0.09 1.33
C -0.78 0.94 0.41
C 0.01 2.11 -0.08
O -2.11 1.24 0.66
H 2.05 -1.91 -1.69
H 2.30 -0.86 -0.28
H 1.29 -2.32 -0.13
H -0.45 -1.38 -1.36
H 0.99 0.10 1.51
H -0.62 -0.51 2.15
H 1.05 1.84 -0.27
H -0.01 2.91 0.66
H -0.42 2.49 -1.01
H -2.62 0.49 0.34

Product (Å), 0.94 eV from the start
C 2.24 -1.57 -0.86
O 1.40 -0.62 -1.50
C -1.03 -0.54 0.27
O -1.32 -1.48 -0.43
C -0.31 -0.06 1.46
C -1.20 0.88 0.60
C -0.55 1.95 -0.22
O -2.40 1.24 1.25
H 2.57 -2.34 -1.55
H 3.11 -1.02 -0.50
H 1.74 -2.04 -0.01
H 0.60 -1.07 -1.76
H 0.76 0.09 1.40
H -0.71 -0.34 2.42
H 0.37 1.58 -0.67
H -0.33 2.82 0.41
H -1.21 2.27 -1.03
H -3.09 1.30 0.59

Changing bonds at start, saddle and product (Å; atoms numbered as listed): O2-C3 1.38, 1.57, 3.01; O4-H12 0.96, 1.41, 2.36; O2-H12 2.50, 1.12, 0.96


C#C[C@@H](CCl)[C@H]1CCNS1 → C1=CSNC1.C=C=CCCl

Start (Å)
C -1.95 -1.02 -1.65
C -1.62 -0.45 -0.63
C -1.21 0.23 0.60
C -1.52 -0.60 1.84
Cl -0.65 -2.15 1.93
C 0.25 0.73 0.52
C 1.28 -0.31 0.03
C 2.12 0.34 -1.09
N 1.25 1.23 -1.85
S 0.39 2.12 -0.68
H -2.26 -1.52 -2.53
H -1.84 1.12 0.70
H -2.58 -0.84 1.88
H -1.24 -0.04 2.73
H 0.52 1.12 1.50
H 1.90 -0.65 0.85
H 0.76 -1.17 -0.37
H 2.55 -0.41 -1.75
H 2.92 0.94 -0.67
H 0.58 0.68 -2.38

Saddle point (Å), 2.40 eV above the start
C -0.89 -1.49 -1.22
C -1.62 -0.79 -0.45
C -1.54 0.15 0.54
C -1.83 -0.22 1.97
Cl -0.96 -1.69 2.48
C 0.51 0.61 0.53
C 1.29 -0.32 -0.18
C 2.02 0.35 -1.34
N 1.22 1.51 -1.75
S 0.62 2.20 -0.29
H -1.00 -2.24 -1.98
H -1.87 1.15 0.29
H -2.89 -0.42 2.13
H -1.52 0.58 2.64
H 0.51 0.62 1.61
H 1.76 -1.13 0.36
H 0.27 -1.11 -0.89
H 2.16 -0.30 -2.20
H 3.00 0.70 -1.01
H 0.42 1.18 -2.27

Product (Å), 0.83 eV from the start
C -0.90 -1.72 -1.71
C -1.47 -0.81 -0.96
C -2.04 0.10 -0.22
C -2.27 0.00 1.26
Cl -1.70 -1.53 1.96
C 1.32 0.59 1.36
C 2.01 -0.18 0.52
C 2.22 0.49 -0.82
N 1.18 1.51 -0.98
S 0.83 2.11 0.60
H -1.49 -2.48 -2.19
H -2.37 1.03 -0.67
H -3.32 0.09 1.49
H -1.73 0.80 1.77
H 1.09 0.39 2.40
H 2.42 -1.14 0.79
H 0.17 -1.73 -1.86
H 2.17 -0.20 -1.66
H 3.21 0.97 -0.83
H 0.33 1.03 -1.27

Changing bonds at start, saddle and product (Å; atoms numbered as listed): C3-C6 1.54, 2.10, 3.74; C7-H17 1.09, 1.47, 3.39; C1-H17 3.00, 1.26, 1.08